Lowest calculated barriers found (electronic energies, gas phase; products apart; closed-shell steps only; from a machine-learned potential)

{
 "reactant": "CC1=C2OCCC12Br",
 "reactions_kcal_mol": [
  {
   "product": "C=C.CC1=C(Br)C1=O",
   "reaction_energy": -6,
   "barrier": 28,
   "error": 1,
   "type": "retro-[4+2] cycloaddition"
  },
  {
   "product": "Br.C=C1C2=C1OCC2",
   "reaction_energy": 32,
   "barrier": 35,
   "error": 1,
   "type": "loss of hydrogen bromide"
  },
  {
   "product": "CC1=C(CCBr)C1=O",
   "reaction_energy": -37,
   "barrier": 49,
   "error": 1
  }
 ]
}

---

{
 "reactant": "NC[C@]12C[C@H]1CO[C@@H]2F",
 "reactions_kcal_mol": [
  {
   "product": "C[C@H]1CO[C@H](F)/C1=C\\N",
   "reaction_energy": -9,
   "barrier": 80,
   "error": 2
  },
  {
   "product": "C[C@@]1(CN)C=CO[C@@H]1F",
   "reaction_energy": -6,
   "barrier": 85,
   "error": 1
  }
 ]
}

---

{
 "reactant": "CPC(O)N1CC1",
 "reactions_kcal_mol": [
  {
   "product": "C1CN1.CPC=O",
   "reaction_energy": 14,
   "barrier": 41,
   "error": 1
  },
  {
   "product": "C/P=C/N1CC1.O",
   "reaction_energy": 16,
   "barrier": 55,
   "error": 1,
   "type": "loss of water"
  },
  {
   "product": "CPCC/N=C/O",
   "reaction_energy": -28,
   "barrier": 55,
   "error": 2
  }
 ]
}

---

{
 "reactant": "N[C@H]1NCC[C@H]1F",
 "reactions_kcal_mol": [
  {
   "product": "FC1C=NCC1.N",
   "reaction_energy": 11,
   "barrier": 57,
   "error": 1,
   "type": "loss of ammonia"
  },
  {
   "product": "N=CC(F)CCN",
   "reaction_energy": 10,
   "barrier": 57,
   "error": 1
  },
  {
   "product": "F.N=C1CCCN1",
   "reaction_energy": -4,
   "barrier": 62,
   "error": 1,
   "type": "loss of hydrogen fluoride"
  },
  {
   "product": "F.NC1C=CCN1",
   "reaction_energy": 14,
   "barrier": 67,
   "error": 1,
   "type": "loss of hydrogen fluoride"
  }
 ]
}

---

{
 "reactant": "Cc1cnc(C(=O)F)[nH]1",
 "reactions_kcal_mol": [
  {
   "product": "CC1C=NC(C(=O)F)=N1",
   "reaction_energy": 26,
   "barrier": 56,
   "error": 1,
   "type": "[1,5] hydrogen shift"
  },
  {
   "product": "CC1=NC(C(=O)F)N=C1",
   "reaction_energy": 21,
   "barrier": 57,
   "error": 1,
   "type": "[1,5] hydrogen shift"
  },
  {
   "product": "C=C=C/N=C(\\N)C(=O)F",
   "reaction_energy": 51,
   "barrier": 105,
   "error": 1
  }
 ]
}

---

{
 "reactant": "O[C@@]12CC[C@@H](CC1)N2",
 "reactions_kcal_mol": [
  {
   "product": "NC1CCC(=O)CC1",
   "reaction_energy": -6,
   "barrier": 55,
   "error": 1
  },
  {
   "product": "O[C@]12[CH-]C[C@H](CC1)[NH2+]2",
   "reaction_energy": 64,
   "barrier": 72,
   "error": 1,
   "type": "hydrogen shift"
  },
  {
   "product": "CCC1CCC(=O)N1",
   "reaction_energy": -18,
   "barrier": 72,
   "error": 1
  }
 ]
}